Isomers, calculated energies in kcal/mol (gas phase, no zero-point energy; best shapes found; machine-learned potential)

| isomer | energy |
|---|---|
| CC=C=C(OC)OC | 0.0 |
| CO/C=C1\CC1OC | 7.9 ± 0.3 |
| COC#CC(C)OC | 10.2 ± 0.3 |

| isomer | energy |
|---|---|
| C/N=C(\C=N)SN=N | 0.0 |
| C=NC1(SN=N)CN1 | 10.8 ± 0.6 |
| S=NNC/N=C1/CN1 | 16.2 ± 0.6 |

| isomer | energy |
|---|---|
| C=C(O)/[NH+]=C(/C)O | 0.0 |
| CC(=O)[NH+]1CC1O | 22.8 ± 0.5 |
| C/C(O)=N\CC=[OH+] | 35.4 ± 0.5 |
| C=C(O)[NH+]1CC1O | 36.3 ± 0.5 |

| isomer | energy |
|---|---|
| CCC(C)C(=O)OC | 0.0 |
| CCC(=O)C(C)OC | 20.0 ± 0.3 |
| CCC(OC)C(C)=O | 20.7 ± 0.3 |
| C=CC(O)(CC)OC | 28.8 ± 0.3 |
| C/C=C(/OC)C(C)O | 31.1 ± 0.3 |
| CC[C@]1(OC)O[C@@H]1C | 38.0 ± 0.3 |

| isomer | energy |
|---|---|
| CC(C)=CC=O | 0.0 |
| C=C(C)CC=O | 4.5 ± 0.2 |
| C=C(C)/C=C/O | 8.3 ± 0.2 |
| C=C(C)/C=C\O | 9.0 ± 0.2 |
| CC1=CC(O)C1 | 19.8 ± 0.2 |
| C[C@H]1C[C@@H]2O[C@H]12 | 33.4 ± 0.2 |

| isomer | energy |
|---|---|
| C=NC#CC1CS/C1=C\C | 0.0 |
| C=NC=C=CCSC#CC | 14.2 ± 0.7 |
| C[C@H]1CN=C=C2[C@H]3CS[C@]213 | 21.3 ± 0.7 |
| C=[N+]=C=C1CC1/C([S-])=C/C | 47.6 ± 2.1 |